Isomers, calculated energies in kJ/mol (gas phase, no zero-point energy; best shapes found; ±2 kJ/mol)

C/C(O)=C1/PCSC1Cl  0
CC1(O)SCP/C1=C/Cl  35
CC(=O)/C(=C\Cl)PCS  60
C=C(O)/C(=C\Cl)PCS  103
C/C(O)=C1/C(Cl)P1CS  105
C=C(O)/C(=C\Cl)[PH2]1CS1  227

C[C@H]1CC(S)=N[C@H]1O  0
CC/C=C(/S)NC=O  22
CCCC(=S)/N=C/O  24
CC/C=C(S)\N=C\O  59
C=C/C(S)=N\C(C)O  89
C/C=C/C(S)=N\CO  93
CC[C@H]1C(S)=N[C@H]1O  97